Loss of methylamine: 6 computed examples (electronic energies, gas phase; products apart; closed-shell steps only; machine-learned potential, ±0.7 kcal/mol)

reaction energy, barrier in kcal/mol
CNC(Cl)CCS → CN.SC/C=C\Cl: 26.5, 76.2
CNC(C)(O)CC(=O)CN → CC(=O)CC(=O)CN.CN: 10.9, 37.9
CNC(C)(O)CC(=O)CN → C/C(O)=C/C(=O)CN.CN: 6.8, 45.1
CN[C@@]1(O)O[C@H](C)C[C@@H]1Br → CN.C[C@@H]1C[C@H](Br)C(=O)O1: 5.4, 38.8
CNC1CON(C)N1 → CN.CN1N=CCO1: 9.9, 51.8
CCN(CN)C(O)(O)O → C/C=N/C(O)(O)O.CN: 18.5, 73.9